[R]CC#N with N,N-dimethylvinylamine (addition): calculated barriers against R (gas phase, electronic energies; relative to separate molecules; closed-shell steps only; lowest routes found; machine-learned potential, ±3 kJ/mol)

R = dimethylamino: C=CN(C)C.CN(C)CC#N → CN(C)C=C=NCCN(C)C

R,barrier / kJ/mol,reaction energy / kJ/mol
cyanomethyl,229,36
methylthio,220,45
mercapto,217,35
fluoromethyl,225,45
hydroxy,221,63
isopropyl,228,59
fluoro,223,63
H,234,58
formyl,201,6
vinyl,209,31
carbamoyl,209,35
propargyl,231,54
dimethylamino,226,63
difluoromethyl,229,34